Calculated reactions (electronic energies, gas phase; relative to separate molecules; closed-shell steps only)

Reactant: C=C(CNCC)SOCO
Product: CCNCC(C)=S.O=CO
Barrier: 35.1 ± 0.7 kcal/mol

Reactant: C=C(CNCC)SOCO
Product: C=O.CCNCC(C)=S=O
Barrier: 39.2 ± 0.7 kcal/mol

Reactant: C=C(CNCC)SOCO
Product: C=C(CNCC)SO.C=O
Barrier: 50.2 ± 0.7 kcal/mol

Reactant: C=C(CNCC)SOCO
Product: C=C.C=C(CN)SOCO
Barrier: 74.4 ± 0.7 kcal/mol

---

Reactant: CC1(P)OC1=O.C[C@H](S)[C@H](N)Cl
Product: C[C@H](S)[C@@H](Cl)N[C@]1(O)O[C@]1(C)P
Barrier: 37.7 ± 0.8 kcal/mol

---

Reactant: CN(C=N)CO.N=C=NC1CN1
Product: CN(C=[NH2+])CO.N#C[N-]C1CN1
Barrier: 0.5 ± 0.8 kcal/mol

Reactant: CN(C=N)CO.N=C=NC1CN1
Product: CNCO.N=C=NC1CN1C=N
Barrier: 54.3 ± 0.9 kcal/mol

---

Reactant: COC1(C)NS1.SN1CC=CC1
Product: CO[C@]1(C)SN1[C@H]1CCN(S)C1
Barrier: 74.2 ± 0.8 kcal/mol

---

Reactant: C/N=C(\C)C(N)F
Product: CNC(C)(F)C=N
Barrier: 34.9 ± 0.5 kcal/mol

Reactant: C/N=C(\C)C(N)F
Product: C/N=C(\C)C=N.F
Barrier: 41.5 ± 0.5 kcal/mol

Reactant: C/N=C(\C)C(N)F
Product: CN/C(C)=C(\N)F
Barrier: 66.0 ± 0.5 kcal/mol

---

Reactant: CC1(OCO)CCO1
Product: C=O.CC(=O)CCO
Barrier: 28.9 ± 0.3 kcal/mol

Reactant: CC1(OCO)CCO1
Product: C=O.CC1(O)CCO1
Barrier: 50.2 ± 0.3 kcal/mol

Reactant: CC1(OCO)CCO1
Product: C=C.CC(=O)OCO
Barrier: 55.0 ± 0.3 kcal/mol

Reactant: CC1(OCO)CCO1
Product: C=C1CCO1.OCO
Barrier: 64.3 ± 0.3 kcal/mol

---

Reactant: CSCCN=O.ClCSCCl
Product: CSCC[N+]([O-])(CCl)SCCl
Barrier: 66.9 ± 0.8 kcal/mol

---

Reactant: C=C(/C=C(\C)N)CSCCl
Product: C=C(N)/C=C(\C)CSCCl
Barrier: 37.0 ± 0.7 kcal/mol

Reactant: C=C(/C=C(\C)N)CSCCl
Product: C=C(C)/C=C(\C)N.S=CCl
Barrier: 37.6 ± 0.7 kcal/mol

Reactant: C=C(/C=C(\C)N)CSCCl
Product: C=C(CSCCl)CC(C)=N
Barrier: 61.1 ± 0.7 kcal/mol

Reactant: C=C(/C=C(\C)N)CSCCl
Product: C=C1CS[C@H](Cl)[C@@H]1[C@H](C)N
Barrier: 88.8 ± 0.7 kcal/mol

---

Reactant: C=CC(=N)C#N.C[Si]1(C)CCC1
Product: C[Si]1(C)CCCC(C(=N)C#N)C1
Barrier: 56.3 ± 2.2 kcal/mol

---

Reactant: CCC1=COC(C)N1C
Product: C/C=[N+](C)\C(=C/[O-])CC
Barrier: 24.2 ± 0.7 kcal/mol

Reactant: CCC1=COC(C)N1C
Product: C/C=[O+]\[CH-]/C(CC)=N/C
Barrier: 55.3 ± 0.7 kcal/mol

Reactant: CCC1=COC(C)N1C
Product: CCC1=[N+](C)[C-](C)OC1
Barrier: 62.9 ± 0.6 kcal/mol

Reactant: CCC1=COC(C)N1C
Product: C=CO/C=C(/CC)NC
Barrier: 68.7 ± 0.6 kcal/mol

Reactant: CCC1=COC(C)N1C
Product: CCC1=[N+](C)[CH-]OC1C
Barrier: 80.1 ± 0.6 kcal/mol

Reactant: CCC1=COC(C)N1C
Product: C=CN(C)C(C=O)CC
Barrier: 80.5 ± 0.6 kcal/mol

---

Reactant: CB1C[O+]([BH-]2SCC2=S)C1C
Product: CB1COBSCC(=S)C1C
Barrier: 41.6 ± 0.8 kcal/mol

Reactant: CB1C[O+]([BH-]2SCC2=S)C1C
Product: CB1CC(=S)CSBOC1C
Barrier: 48.2 ± 0.8 kcal/mol

---

Reactant: N[Si]1(CS)CN1.O=NO
Product: N[Si](O)(CS)NCN=O
Barrier: 11.4 ± 0.6 kcal/mol

Reactant: N[Si]1(CS)CN1.O=NO
Product: N[Si]1(CSN=O)CN1.O
Barrier: 26.6 ± 0.6 kcal/mol

Reactant: N[Si]1(CS)CN1.O=NO
Product: O.O=NN[Si]1(CS)CN1
Barrier: 34.6 ± 0.7 kcal/mol